Easiest reactions found, calculated (gas phase, electronic energies; reactants and products apart)

Reactant: BSC1CCCC1(O)O
Product: BSC1CCCC1=O.O
Reaction energy: 8.7 ± 0.6 kcal/mol
Barrier: 45.1 ± 0.6 kcal/mol

Reactant: BSC1CCCC1(O)O
Product: BSCCCCC(=O)O
Reaction energy: -7.6 ± 0.6 kcal/mol
Barrier: 73.3 ± 0.6 kcal/mol

Reactant: BSC1CCCC1(O)O
Product: BSC(CCC)C(=O)O
Reaction energy: -6.0 ± 0.6 kcal/mol
Barrier: 78.2 ± 0.6 kcal/mol

Reactant: C=CC1(N)CO1.NC/C=C/ON
Product: N/C=C/[C@H](CC[C@@]1(N)CO1)ON
Reaction energy: -30.9 ± 0.8 kcal/mol
Barrier: 38.2 ± 0.8 kcal/mol

Reactant: C[C@H]1C=C(N=O)[C@@]1(C)S
Product: C/C=C\C(N=O)=C(/C)S
Reaction energy: -14.2 ± 2.1 kcal/mol
Barrier: 32.8 ± 2.1 kcal/mol

Reactant: C[C@H]1C=C(N=O)[C@@]1(C)S
Product: CC/C=C(/N=O)C(C)=S
Reaction energy: -11.8 ± 2.1 kcal/mol
Barrier: 63.3 ± 2.1 kcal/mol

Reactant: C=CC(Cl)(N=O)SC
Product: C=C/C(Cl)=N/O.C=S
Reaction energy: 5.7 ± 0.6 kcal/mol
Barrier: 33.8 ± 0.6 kcal/mol

Reactant: C=CC(Cl)(N=O)SC
Product: C=C/C(Cl)=N\O.C=S
Reaction energy: 8.6 ± 0.6 kcal/mol
Barrier: 36.9 ± 0.6 kcal/mol

Reactant: C=CC(Cl)(N=O)SC
Product: CS/C(=C\CCl)N=O
Reaction energy: -4.7 ± 0.6 kcal/mol
Barrier: 45.6 ± 2.1 kcal/mol

Reactant: C=CC(Cl)(N=O)SC
Product: C/C=C(\Cl)N=O.C=S
Reaction energy: 19.7 ± 0.6 kcal/mol
Barrier: 46.8 ± 0.6 kcal/mol

Reactant: C=CC(Cl)(N=O)SC
Product: C=CC(=S)Cl.CN=O
Reaction energy: 14.8 ± 0.6 kcal/mol
Barrier: 53.5 ± 0.7 kcal/mol

Reactant: C=CC(Cl)(N=O)SC
Product: CSN1OCC=C1Cl
Reaction energy: -2.5 ± 0.6 kcal/mol
Barrier: 57.3 ± 0.6 kcal/mol

Reactant: C=CC(Cl)(N=O)SC
Product: C=C=C(Cl)SC.N=O
Reaction energy: 39.8 ± 0.6 kcal/mol
Barrier: 58.8 ± 0.6 kcal/mol

Reactant: C=CC(Cl)(N=O)SC
Product: C#C.CS/C(Cl)=N\O
Reaction energy: 26.2 ± 0.6 kcal/mol
Barrier: 63.1 ± 0.6 kcal/mol